Calculated reactions (gas phase, no zero-point energy; relative to separate molecules; closed-shell steps only)

From B/C=C(/C)CCl.CCC(=N)[SiH3]
1. B[C@H](/C(C)=C/Cl)[C@@](N)([SiH3])CC; activation energy 23 ± 1 kcal/mol

From C=N[C@]1(O)N[C@@H]1NC
1. C/N=C\N/C(O)=N\C; activation energy 31 ± 1 kcal/mol
2. C=NC(N)(O)/C=N/C; activation energy 32 ± 1 kcal/mol
3. C=NC(=O)C(N)NC; activation energy 39 ± 1 kcal/mol
4. CC/N=C(/O)NC=N; activation energy 71 ± 2 kcal/mol

From C/C=N/C(=C\N)B(C)ON
1. CC/N=C(\C=N)B(C)ON; activation energy 40 ± 1 kcal/mol

From N=CCc1occc1O
1. NC1Cc2occc2O1; activation energy 40 ± 1 kcal/mol
2. N=CCC1OC=CC1=O; activation energy 78 ± 1 kcal/mol
3. C=C1OC(C=N)C=C1O; activation energy 93 ± 1 kcal/mol
4. C#N.Cc1occc1O; activation energy 103 ± 1 kcal/mol

From C#CC(=O)[C@]1(C)C[C@@H]1C
1. C#C/C(O)=C(/C)CC=C; activation energy 60 ± 1 kcal/mol
2. C=C=C=O.CC1=CC1C; activation energy 72 ± 1 kcal/mol
3. C#C[C@@]1(O)C[C@]12C[C@@H]2C; activation energy 84 ± 2 kcal/mol

From Brc1ccoc1.O=C=C=CCBr
1. O=C=C1[C@H](CBr)[C@@H]2O[C@H]1C=C2Br; activation energy 10 ± 1 kcal/mol
2. BrCC=C=C1O[C@H]2C=C(Br)[C@@H]1O2; activation energy 20 ± 1 kcal/mol
3. O=C(C#CCBr)[C@H]1OC=C[C@@H]1Br; activation energy 33 ± 1 kcal/mol
4. O=C(C#CCBr)C1CC(Br)=CO1; activation energy 33 ± 1 kcal/mol
5. BrC[C@H]1C#CO[C@@]2(Br)C=CO[C@@H]12; activation energy 42 ± 1 kcal/mol
6. O=C(/C=C\CBr)c1cocc1Br; activation energy 48 ± 1 kcal/mol

From N#CC#COC1=C2OC12
1. C#COC#CC#N.[C-]#[O+]; activation energy 20 ± 1 kcal/mol

From C=C1[C@H]2P1[C@]2(N)C(C)=O
1. CC1=C(N)C2P=C2CO1; activation energy 33 ± 1 kcal/mol
2. CC(=O)C(=N)C1P=C1C; activation energy 34 ± 1 kcal/mol
3. C=C=C/P=C(\N)C(C)=O; activation energy 44 ± 2 kcal/mol
4. C=C1P/C1=C(\N)C(C)=O; activation energy 54 ± 1 kcal/mol
5. C=C1PC1C(=N)C(C)=O; activation energy 64 ± 1 kcal/mol
6. C#C[C@@H]1P[C@]1(N)C(C)=O; activation energy 74 ± 2 kcal/mol
7. CC(=O)C1(N)C2=C(C)P21; activation energy 83 ± 1 kcal/mol